Easiest reactions found, calculated (electronic energies, gas phase; reactants and products apart)

reactant: Nc1ccccc1.O/C=C\C(F)(F)F
product: NC1=C[C@H]([C@@H](C=O)C(F)(F)F)CC=C1
barrier: 175 ± 4 kJ/mol
reaction energy: 24 ± 4 kJ/mol

reactant: Nc1ccccc1.O/C=C\C(F)(F)F
product: N=C1C=CC=C[C@H]1[C@H](O)CC(F)(F)F
barrier: 175 ± 4 kJ/mol
reaction energy: 21 ± 4 kJ/mol

reactant: Nc1ccccc1.O/C=C\C(F)(F)F
product: OC(CC(F)(F)F)Nc1ccccc1
barrier: 182 ± 4 kJ/mol
reaction energy: -87 ± 4 kJ/mol

reactant: Nc1ccccc1.O/C=C\C(F)(F)F
product: NC1=CC[C@H]([C@H](C=O)C(F)(F)F)C=C1
barrier: 212 ± 4 kJ/mol
reaction energy: 27 ± 4 kJ/mol

reactant: Nc1ccccc1.O/C=C\C(F)(F)F
product: NC1=CCC=CC1/C(O)=C/C(F)(F)F
barrier: 264 ± 4 kJ/mol
reaction energy: 31 ± 4 kJ/mol

reactant: CSC/N=C/SP
product: C=NCSP.C=S
barrier: 207 ± 2 kJ/mol
reaction energy: 139 ± 2 kJ/mol

reactant: CSC/N=C/SP
product: PS.[C-]#[N+]CSC
barrier: 326 ± 3 kJ/mol
reaction energy: 101 ± 2 kJ/mol

reactant: N/C=C/O.Oc1ccccc1
product: N[C@H](CO)[C@H]1C=CC=CC1=O
barrier: 94 ± 3 kJ/mol
reaction energy: -29 ± 3 kJ/mol

reactant: N/C=C/O.Oc1ccccc1
product: NC[C@H](O)[C@H]1C=CC=CC1=O
barrier: 139 ± 3 kJ/mol
reaction energy: -33 ± 3 kJ/mol

reactant: N/C=C/O.Oc1ccccc1
product: N[C@H]1[C@H](O)[C@@H]2C=C[C@H]1C(O)=C2
barrier: 150 ± 3 kJ/mol
reaction energy: 2 ± 3 kJ/mol

reactant: N/C=C/O.Oc1ccccc1
product: N[C@H]1[C@H](O)[C@@H]2C=C[C@@]1(O)C=C2
barrier: 153 ± 3 kJ/mol
reaction energy: -3 ± 3 kJ/mol

reactant: N/C=C/O.Oc1ccccc1
product: N[C@H]1[C@@H]2C=C[C@@H](C(O)=C2)[C@@H]1O
barrier: 157 ± 3 kJ/mol
reaction energy: 2 ± 3 kJ/mol

reactant: N/C=C/O.Oc1ccccc1
product: N[C@H](C=O)[C@]1(O)C=CC=CC1
barrier: 173 ± 3 kJ/mol
reaction energy: -6 ± 3 kJ/mol

reactant: N/C=C/O.Oc1ccccc1
product: N[C@H](C=O)[C@@H]1CC=CC=C1O
barrier: 178 ± 3 kJ/mol
reaction energy: -1 ± 3 kJ/mol

reactant: CS.O=C(O)C/C=C/O
product: CSC(O)(O)C/C=C/O
barrier: 172 ± 3 kJ/mol
reaction energy: 17 ± 3 kJ/mol

reactant: CS.O=C(O)C/C=C/O
product: CSC(CO)CC(=O)O
barrier: 216 ± 3 kJ/mol
reaction energy: -90 ± 3 kJ/mol